Isomers, calculated energies in kJ/mol (gas phase, no zero-point energy; best shapes found; from a machine-learned potential, ±3 kJ/mol)

CC(=O)CN(C=O)CC(=O)O < C=C(O)CN(C=O)CC(=O)O < CC1=CN(C=O)CC(O)(O)O1 < C/C(O)=C\N(C=O)CC(=O)O
0, 46, 47, 53

---

C=CC#C/C(=C/F)SC < C=C=C=C=C(CF)SC < CSCC=C=C=C=CF < CSC(=C=C1C=C1)CF
0, 67, 88, 164

---

CC(=O)CN(C=O)COC(F)(F)F < C/C(O)=C\N(C=O)COC(F)(F)F < C=C(O)CN(C=O)COC(F)(F)F
0, 49, 50

---

C=CC(=S)C(C)(C)CN < C=C(C=S)C(C)(C)CN < CC(C)(/C=C\C=S)CN < CC(C)(CN)C1CC1=S
0, 6, 8, 68

---

CC(=S)CCOCF < C/C(=C/CO)SCF < CC1(SCF)CCO1
0, 17, 36

---

CC1(Cl)CCCC1=N < C=CC/C(N)=C(\C)Cl < C[C@@]12C[C@@H]1C[C@]2(N)Cl < C[C@@]1(Cl)C[C@@H]2C[C@@]21N < C[C@@H](Cl)C[C@@H]1CC1=N < C[C@@]1(Cl)C[C@@H]2C[C-]2[NH2+]1
0, 83, 121, 129, 159, 343

---

C/C=C\C(=O)CBr < BrCC1=CCCO1 < C=C/C=C(\O)CBr
0, 7, 23

---

NCCC1=NSCN1 < NC/C=C1\NCSN1 < NC/C=C1/NCSN1 < NCCC1=N[SH+]C[N-]1 < C=[NH+]/C(CCN)=N\[S-]
0, 74, 80, 138, 179

---

CC/C(C=N)=C(\N)F < N=C(F)[C@@H]1CC[C@H]1N < N=C(F)[C@@H]1CC[C@@H]1N < N/C(F)=C1\CCC1N
0, 17, 20, 69

---

CN(C=O)Cc1ccco1 < C=C1C=CC(N(C)C=O)O1 < CN(C=O)/C=C/C=C\C=O < CN(C=O)/C=C1/C=CCO1 < O=CN1CC2(C=CCO2)C1 < CN(C=O)CC=C=CC=O < CN(C=O)C=C=C/C=C\O < C=C1OC=CC1O/C=N/C < C=C1OC=CC1O/C=N\C
0, 35, 40, 53, 100, 126, 137, 139, 156